Calculated relative energies of isomers, kJ/mol (electronic energies, gas phase; best shapes found; ±2 kJ/mol)

| isomer | energy |
|---|---|
| O[C@H]1C(=S)OC[C@@H]1Cl | 0 |
| O=C1S[C@H]1[C@@H](Cl)CO | 51 |
| O=C(C=S)C(Cl)CO | 56 |
| O=CC(=S)C(Cl)CO | 62 |
| OC[C@H](Cl)[C@H]1OC1=S | 128 |